Isomers, calculated energies in kcal/mol (gas phase, no zero-point energy; best shapes found; machine-learned potential)

N[C@@]12C=CCC[C@@H]1N=CO2  0
CCC=C=C(N)/C=N/C=O  37 ± 1
NC=C=CCC/C=N/C=O  45 ± 1
NC1=C=CCCC1/N=C\O  50 ± 1

O=C1COC(=O)N1  0
O=C1N=C(O)CO1  14 ± 1
COC(=O)N=C=O  16 ± 1

CC1=CC(C)=C(C)CO1  0
CC1=C[C@@H]2C[C@@]1(C)CO2  5 ± 1
C=C1COC(C)C=C1C  5 ± 1
C=C/C=C(/C)C(=C)CO  22 ± 1

CC(C)C1=CC/C(=C/N)O1  0
CC(C)C1=CCC(C=N)O1  1 ± 1
CC(C)C1=C[C@@H]2[C@H](N)[C@@H]2O1  14 ± 1
CC(C)C(=O)CC=C=CN  17 ± 1
CC(C)C1=[O+][C-](C=N)CC1  41 ± 2

CNS[SiH2]C(C#N)=C(C)C  0
C=NC(=N)C([SiH2]S)=C(C)C  2 ± 1
CC(C)=C1[SiH2]SN(C)C1=N  2 ± 1
C=C(C)C1=C(N)N(C)S[SiH2]1  3 ± 1
C=C(C)[C@@]12N[C@@H]1N(C)S[SiH2]2  28 ± 1